Easiest reactions found, calculated (gas phase, no zero-point energy; reactants and products apart; closed-shell steps only; from a machine-learned potential)

Reactions of CC1C=CCN1.CN1CC1=C=O
* CC1C=CC=N1.CN1C/C1=C/O, activation energy 98 ± 4 kJ/mol   energy change -55 ± 4 kJ/mol


Reactions of C=C(O)[C@](C)(O)[C@H](C)OC
* CO[C@@H](C)[C@@](C)(O)C(C)=O, activation energy 254 ± 2 kJ/mol   energy change -45 ± 2 kJ/mol
* C/C(O)=C(/C)O.C=COC, activation energy 278 ± 2 kJ/mol   energy change +109 ± 2 kJ/mol
* C=CC(C)(O)C(=C)O.CO, activation energy 306 ± 2 kJ/mol   energy change +89 ± 2 kJ/mol
* C#C[C@](C)(O)[C@H](C)OC.O, activation energy 362 ± 2 kJ/mol   energy change +137 ± 2 kJ/mol
* C=C(O)C(C)(C)C(O)OC, activation energy 424 ± 2 kJ/mol   energy change -14 ± 2 kJ/mol